Calculated reactions, lowest barriers found (gas phase, no zero-point energy; reactants and products apart; closed-shell steps only; machine-learned potential)

C=CC/N=C\C(=C)OC
  COC1=CN2CC2CC1   Ea = 55 ± 1 kcal/mol, reaction energy -7 ± 1 kcal/mol
C=C=CC(O)=S.ClC1C=CN1
  C=C=CC(=O)S[C@@H]1CN[C@@H]1Cl   Ea = 28 ± 1 kcal/mol, reaction energy -33 ± 1 kcal/mol  (addition)
  OC(=S)/C=C\C[C@@H]1C=N[C@@H]1Cl   Ea = 29 ± 1 kcal/mol, reaction energy -43 ± 1 kcal/mol  (addition)
  C=C[C@@H](C(O)=S)[C@H]1C=N[C@H]1Cl   Ea = 30 ± 1 kcal/mol, reaction energy -40 ± 1 kcal/mol  (addition)
  OC(=S)/C=C/C[C@@H]1C=N[C@@H]1Cl   Ea = 30 ± 1 kcal/mol, reaction energy -46 ± 1 kcal/mol  (addition)
  C=C[C@@H](C(O)=S)[C@@H]1C=C(Cl)N1   Ea = 37 ± 1 kcal/mol, reaction energy -36 ± 1 kcal/mol  (addition)
N=C(Cl)C=O.O=C1CN=C1P
  N=C(Cl)C(O)N1CC(=O)C1=P   Ea = 20 ± 1 kcal/mol, reaction energy -22 ± 1 kcal/mol  (addition)
  O=C(C[N+]#CP)N/C(Cl)=C/[O-]   Ea = 31 ± 1 kcal/mol, reaction energy 13 ± 2 kcal/mol
  O=C=C(Cl)NC1(P)NCC1=O   Ea = 35 ± 1 kcal/mol, reaction energy -1 ± 1 kcal/mol  (addition)
  N=C(Cl)[C@@H](O)[C@@]1(P)N=CC1=O   Ea = 37 ± 1 kcal/mol, reaction energy -16 ± 1 kcal/mol  (addition)
  O=C[C@@H](Cl)N[C@@]1(P)N=CC1=O   Ea = 44 ± 1 kcal/mol, reaction energy -10 ± 1 kcal/mol  (addition)
C=CC(C)(CCN)OC
  C/C=C(/C)CCN.C=O   Ea = 46 ± 1 kcal/mol, reaction energy 7 ± 1 kcal/mol  (loss of formaldehyde)
  C/C=C(\C)CCN.C=O   Ea = 46 ± 1 kcal/mol, reaction energy 9 ± 1 kcal/mol  (loss of formaldehyde)
  CO[C@@]1(C)CCN[C@@H]1C   Ea = 52 ± 1 kcal/mol, reaction energy -14 ± 1 kcal/mol
  C=C/C(C)=C\CN.CO   Ea = 65 ± 1 kcal/mol, reaction energy 13 ± 1 kcal/mol  (loss of methanol)
  C=CC(=C)CCN.CO   Ea = 65 ± 1 kcal/mol, reaction energy 14 ± 1 kcal/mol  (loss of methanol)
  C=CC(C)(C=C)OC.N   Ea = 69 ± 1 kcal/mol, reaction energy 15 ± 1 kcal/mol  (loss of ammonia)
  C=C=C(C)CCN.CO   Ea = 76 ± 1 kcal/mol, reaction energy 27 ± 1 kcal/mol  (loss of methanol)
CO[C@@H](ON)[C@@H](C)C(=N)NP
  CO/C=C(\C)C(=N)NP.NO   Ea = 62 ± 1 kcal/mol, reaction energy 20 ± 1 kcal/mol
  C/C=C/OC.N=C(NP)[NH2+][O-]   Ea = 69 ± 1 kcal/mol, reaction energy 41 ± 1 kcal/mol
  CCC(OC)ON.N#CNP   Ea = 108 ± 1 kcal/mol, reaction energy 22 ± 1 kcal/mol
COC1CCN=C(C)O1
  C=COC.C=NC(C)=O   Ea = 48 ± 1 kcal/mol, reaction energy 36 ± 1 kcal/mol  (retro-[4+2] cycloaddition)
  CO/C=C/C/N=C(/C)O   Ea = 65 ± 1 kcal/mol, reaction energy 19 ± 1 kcal/mol
  CO/C(C)=N\CCC=O   Ea = 65 ± 1 kcal/mol, reaction energy 12 ± 1 kcal/mol
  C=C1NCCC(OC)O1   Ea = 68 ± 1 kcal/mol, reaction energy 14 ± 1 kcal/mol  ([1,3] hydrogen shift)
  C=C=NCCC(O)OC   Ea = 69 ± 1 kcal/mol, reaction energy 32 ± 1 kcal/mol
  CO/C=C\CNC(C)=O   Ea = 75 ± 1 kcal/mol, reaction energy 5 ± 1 kcal/mol
  C/C=N/CCC(=O)OC   Ea = 75 ± 1 kcal/mol, reaction energy -4 ± 1 kcal/mol
CCC(=C=O)N(C)O
  CC/C(C=O)=[N+](\C)[O-]   Ea = 31 ± 1 kcal/mol, reaction energy -12 ± 1 kcal/mol  ([1,4] hydrogen shift)
  CC/C(=N/C)C(=O)O   Ea = 35 ± 1 kcal/mol, reaction energy -63 ± 1 kcal/mol  ([1,3] shift of a group)
  CCC#CO.CN=O   Ea = 55 ± 1 kcal/mol, reaction energy 47 ± 1 kcal/mol
  CCC1C(=O)ON1C   Ea = 60 ± 1 kcal/mol, reaction energy -24 ± 1 kcal/mol
  CC/C(=N\O)C(C)=O   Ea = 63 ± 1 kcal/mol, reaction energy -32 ± 1 kcal/mol  ([1,3] shift of a group)
CCC(C(=S)/C=C\O)=C1CC1
  CCC(=C1CC1)/C(S)=C/C=O   Ea = 7 ± 1 kcal/mol, reaction energy 5 ± 1 kcal/mol  ([1,5] hydrogen shift)
  CC/C(C1=CC1)=C(S)/C=C\O   Ea = 73 ± 2 kcal/mol, reaction energy 25 ± 1 kcal/mol  ([1,5] hydrogen shift)
C=CC/C=C/Cl.C=CSC(N)N
  C=C/C=C/[C@@H](Cl)[C@H](C)SC(N)N   Ea = 35 ± 1 kcal/mol, reaction energy -31 ± 1 kcal/mol  (addition)
C=C(OC)OC[SiH2]C
  C=[SiH]C.COC(C)=O   Ea = 51 ± 2 kcal/mol, reaction energy 1 ± 1 kcal/mol
  CO/C(C)=[O+]/C[SiH-]C   Ea = 53 ± 1 kcal/mol, reaction energy 49 ± 1 kcal/mol  ([1,5] hydrogen shift)
  C=C(OC)O[SiH](C)C   Ea = 60 ± 1 kcal/mol, reaction energy -50 ± 1 kcal/mol
  C.C=C1OC[SiH](C)O1   Ea = 72 ± 1 kcal/mol, reaction energy -37 ± 1 kcal/mol  (loss of methane)
  C=C(O)OC.C=[SiH]C   Ea = 78 ± 1 kcal/mol, reaction energy 27 ± 1 kcal/mol
  C=COC[SiH2]C.C=O   Ea = 106 ± 1 kcal/mol, reaction energy 17 ± 1 kcal/mol  (loss of formaldehyde)
C=C1OCCC1(N)F
  C=C1OCCC1=N.F   Ea = 41 ± 1 kcal/mol, reaction energy 13 ± 1 kcal/mol  (loss of hydrogen fluoride)
  N[C@@]12CCO[C@]1(F)C2   Ea = 57 ± 1 kcal/mol, reaction energy 21 ± 1 kcal/mol
  C[C@@]12N[C@]1(F)CCO2   Ea = 61 ± 1 kcal/mol, reaction energy 16 ± 1 kcal/mol
  C=C.C=C([O-])C(=[NH2+])F   Ea = 67 ± 1 kcal/mol, reaction energy 51 ± 1 kcal/mol  (retro-[3+2] cycloaddition)
  C=COCCC(=N)F   Ea = 100 ± 1 kcal/mol, reaction energy 13 ± 1 kcal/mol
  C=C(OCC)C(=N)F   Ea = 107 ± 1 kcal/mol, reaction energy 12 ± 1 kcal/mol
C/C=C(\C)CCC#N
  C=C=NC(C)C(=C)C   Ea = 51 ± 1 kcal/mol, reaction energy 30 ± 1 kcal/mol  ([3,3] sigmatropic shift)
  C=C1CCC(=N)C1C   Ea = 77 ± 1 kcal/mol, reaction energy 2 ± 1 kcal/mol
  C/C=C(\C)CC=C=N   Ea = 94 ± 1 kcal/mol, reaction energy 27 ± 1 kcal/mol